Isomers by computed energy, eV (gas phase, electronic energies; best shapes found; from a machine-learned potential, ±0.03 eV)

| isomer | energy |
|---|---|
| CC(=O)C(/C=C\C(F)=S)=C\S | 0.00 |
| C[C@@]12O[C@@H](C=C(F)S1)[C@H]2C=S | 0.76 |
| C[C@@]12O[C@@H](C=C(F)S1)/C2=C/S | 0.94 |
| C[C@@]12O[C@H]3[C@@H]([C@@H](F)S1)[C@]32C=S | 1.08 |
| CC1=C2[C@@H](O1)[C@@H](C(F)=S)[C@H]2S | 2.57 |

| isomer | energy |
|---|---|
| O=C(F)CCCCNC=S | 0.00 |
| O=C(F)C[C@@H]1CCN[C@H]1S | 0.06 |
| O=C(F)C[C@@H]1CC[NH2+][C@H]1[S-] | 0.75 |
| O/C(F)=C\[C@@H]1CCN[C@H]1S | 1.11 |
| O=C(F)C[C@@H]1[CH-]C[NH2+][C@H]1S | 3.10 |

| isomer | energy |
|---|---|
| CC(C)(O)C1OCC1(C)C | 0.00 |
| C=C(C)C(OC)C(C)(C)O | 0.05 |
| CO[C@@H]1C(C)(C)C[C@]1(C)O | 0.17 |

| isomer | energy |
|---|---|
| O=CC12CCCC1=NCO2 | 0.00 |
| C=CC1(C=O)OCNC1=C | 0.96 |
| C=CC12COCC1=NCO2 | 1.01 |
| C=CC(O)(C=O)C(=C)N=C | 1.32 |
| C=C=NCO/C(C=C)=C\O | 1.93 |